Calculated reactions, lowest barriers found (gas phase, electronic energies; reactants and products apart; closed-shell steps only)

reaction, reaction energy, barrier (kcal/mol)
N=CC(CN)CNO>>NC[C@@H]1CNO[C@@H]1N,-9 ± 1,48 ± 1
N=CC(CN)CNO>>C=N.N/C=C\CNO,+23 ± 1,50 ± 1
N=CC(CN)CNO>>N=CC(C=N)CN.O,-25 ± 1,60 ± 1
O=C(F)CC(F)[SiH3]>>O=CCC(F)[SiH2]F,-32 ± 1,44 ± 1
O=C(F)CC(F)[SiH3]>>O=C(F)CC[SiH2]F,-58 ± 1,49 ± 1
O=C(F)CC(F)[SiH3]>>F[C@@H]1C[C@@H](F)[SiH2]O1,-25 ± 1,52 ± 1
O=C(F)CC(F)[SiH3]>>F.O=C=CC(F)[SiH3],+30 ± 1,58 ± 1
O=C(F)CC(F)[SiH3]>>F.O=C(F)CC=[SiH2],+26 ± 1,72 ± 1
O=C(F)CC(F)[SiH3]>>O/C(F)=C/C(F)[SiH3],+22 ± 1,76 ± 1
CCCN=C=S.CO/C(F)=N\O>>CC/C=N/C(=S)C(F)(NO)OC,-2 ± 1,54 ± 1
CCC(S)CC(C)(C)O>>CC/C=C/C(C)(C)O.S,+22 ± 1,69 ± 1
CCC(S)CC(C)(C)O>>CCC(S)C=C(C)C.O,+15 ± 1,69 ± 1
CCC(S)CC(C)(C)O>>C=C(C)CC(S)CC.O,+15 ± 1,71 ± 1
CCC(S)CC(C)(C)O>>CC(C)(C)O.CCC=S,+22 ± 1,77 ± 1
CCC(S)CC(C)(C)O>>CCC(=S)CC(C)(C)O.[H][H],+31 ± 1,77 ± 1
CCC(S)CC(C)(C)O>>CC(C)=O.CCC(C)S,+10 ± 1,89 ± 1
CCC(S)CC(C)(C)O>>CCC(CS)C(C)(C)O,+4 ± 1,91 ± 1
CCC(S)CC(C)(C)O>>C.CCC(S)CC(C)=O,+9 ± 1,91 ± 1
CC(=O)C1=NCCC1(C)O>>C=C([O-])C1=[NH+]CCC1(C)O,+29 ± 1,50 ± 1
CC(=O)C1=NCCC1(C)O>>CC(=O)C1=C(C)CC=N1.O,+11 ± 1,64 ± 1
CC(=O)C1=NCCC1(C)O>>CC(=O)C1=NCC=C1C.O,+10 ± 1,70 ± 1
CC(=O)C1=NCCC1(C)O>>C=C1CCN=C1C(C)=O.O,+16 ± 1,72 ± 1
CC(=O)C1=NCCC1(C)O>>CC(=O)[C@@]12NCC[C@]1(C)O2,+18 ± 1,74 ± 1
CC(=O)C1=NCCC1(C)O>>CCN=C(C(C)=O)C(C)=O,+13 ± 1,89 ± 1
CC(=O)C1=NCCC1(C)O>>C.CC(=O)C1=NCCC1=O,+15 ± 1,93 ± 1
COCC(=O)ON(C)N>>CN=N.COCC(=O)O,-19 ± 1,7 ± 1
C=C1C(=N)C1(CC)CF>>C=C1[C-]2[NH2+]CCC12CF,+33 ± 1,58 ± 2
C=C1C(=N)C1(CC)CF>>C=CC(C#N)(CC)CF,-44 ± 1,62 ± 1
CS/C(C)=C(\S)CN>>C=C(S)C(=C)SC.N,+13 ± 1,51 ± 1
CS/C(C)=C(\S)CN>>C.CC(=S)C(=S)CN,+12 ± 1,58 ± 1
CS/C(C)=C(\S)CN>>CS/C(CN)=C(/C)S,-2 ± 1,59 ± 1
CS/C(C)=C(\S)CN>>CSC(C)C(=S)CN,-3 ± 1,60 ± 1
CS/C(C)=C(\S)CN>>C=C=C(S)CN.CS,+36 ± 1,82 ± 1
COCNOC(N)S>>COCNO.NC=S,+2 ± 1,33 ± 1
COCNOC(N)S>>COCNOC=N.S,+9 ± 1,40 ± 1
COCNOC(N)S>>COCNS.NC=O,-32 ± 1,55 ± 2
COCNOC(N)S>>COC=N.NC=O.S,-38 ± 1,63 ± 1
CCC(=O)C(=O)CC(C)OC>>CC[C@@H]1O[C@](C)(OC)CC1=O,-8 ± 1,62 ± 1
CCC(=O)C(=O)CC(C)OC>>CO[C@@H](C)C[C@@]1(O)CCC1=O,+12 ± 1,71 ± 2
CCC(=O)C(=O)CC(C)OC>>CC[C@@]1(O)C[C@@H](OC)CC1=O,-7 ± 1,83 ± 1
CC1CCNC(P)=N1>>CC1CCNC(=P)N1,-1 ± 1,35 ± 1
CC1CCNC(P)=N1>>CC(CCN)N=C=P,+18 ± 1,55 ± 1
CC1CCNC(P)=N1>>C/C=N/C(=N)P.C=C,+41 ± 1,60 ± 1
CC1CCNC(P)=N1>>CC1CCN=C([PH3+])[N-]1,+45 ± 1,62 ± 1
CC1CCNC(P)=N1>>C=CCCNC(=N)P,+16 ± 1,69 ± 1
CC1CCNC(P)=N1>>C.PC1=NCCC=N1,+22 ± 1,81 ± 1
CC1CCNC(P)=N1>>C=CC(C)/N=C(\N)P,+16 ± 1,86 ± 1
CC1CCNC(P)=N1>>CC1CCN=C=N1.P,+53 ± 1,88 ± 1
CC1CCNC(P)=N1>>C=N/C(P)=N\C(C)C,+23 ± 1,107 ± 1
B/N=C(/N=C=O)C(C)C>>BN1/C(=N/C=O)C1(C)C,+37 ± 1,71 ± 1
B/N=C(/N=C=O)C(C)C>>BN=C=NC(=O)C(C)C,+8 ± 1,79 ± 1
B/N=C(/N=C=O)C(C)C>>BN=C1N=C(O)CC1C,-3 ± 1,79 ± 1